Computed reactions and barriers (electronic energies, gas phase; reactants and products apart; closed-shell steps only; ±3 kJ/mol)

reactant: CP(C)[CH3:3].C[C:1](OCC#N)=[O:2]
product: CP(C)[CH2:3][C:1](C)(OCC#N)[OH:2]
bonds: broken C3–H4; formed C1–C3, O2–H4
reaction energy: 5 kJ/mol
barrier: 351 kJ/mol

reactant: CC(=O)OC[C:1]#[N:2].CP(C)[CH3:3]
product: CC(=O)OC[C:1](=[NH:2])[CH2:3]P(C)C
bonds: broken C3–H4; formed C1–C3, N2–H4
reaction energy: -50 kJ/mol
barrier: 386 kJ/mol

reactant: C[C:1](OCC#N)=[O:2].C[P:4]([CH3:3])[CH3:5]
product: C[C:1](OCC#N)([OH:2])[CH3:3].C[P:4]=[CH2:5]
bonds: broken C3–P4, C5–H6; formed C1–C3, O2–H6
reaction energy: 128 kJ/mol
barrier: 392 kJ/mol

reactant: C([CH3:1])#[N:2].C[P:3](C)C
product: C[PH:3](C)(C)[N:2]=C=[CH2:1]
bonds: broken C1–H4; formed N2–P3, H4–P3
reaction energy: 159 kJ/mol
barrier: 169 kJ/mol

reactant: C[P:3](C)[CH3:4].N#[C:2][CH3:1]
product: C[P:3](C)([C:2]#N)=[CH2:4].[CH4:1]
bonds: broken C1–C2, C4–H5; formed C1–H5, C2–P3
reaction energy: 143 kJ/mol
barrier: 339 kJ/mol

reactant: C[P:2](C)[CH3:3].N#C[CH3:1]
product: C[P:2](C)[CH2:1]C#N.[CH4:3]
bonds: broken C1–H4, P2–C3; formed C1–P2, H4–C3
reaction energy: -11 kJ/mol
barrier: 401 kJ/mol

reactant: CP(C)[CH3:3].N#CCC[C:1]#[CH:2]
product: CP(C)[CH2:3][C:1](CCC#N)=[CH2:2]
bonds: broken C3–H4; formed C1–C3, C2–H4
reaction energy: -155 kJ/mol
barrier: 324 kJ/mol

reactant: C[P:3](C)C.N#C[CH2:1][C:2](=O)O
product: C[P:3](C)(C)([CH2:1]C#N)[C:2](=O)O
bonds: broken C1–C2; formed C1–P3, C2–P3
reaction energy: 79 kJ/mol
barrier: 144 kJ/mol

reactant: CP(C)[CH3:3].N#CC[C:1](O)=[O:2]
product: CP(C)[CH2:3][C:1](O)(CC#N)[OH:2]
bonds: broken C3–H4; formed C1–C3, O2–H4
reaction energy: -18 kJ/mol
barrier: 309 kJ/mol